Loss of acetic acid: 6 computed examples (electronic energies, gas phase; products apart; closed-shell steps only; ±0.03 eV)

(reaction energy; eV)
- COC(=O)C(Br)COC(C)=O → C=C(Br)C(=O)OC.CC(=O)O: 0.68
- C#CCC(Br)OC(C)=O → C#C/C=C/Br.CC(=O)O: 0.65
- C#CCC(Br)OC(C)=O → C#C/C=C\Br.CC(=O)O: 0.64
- COCC(Br)COC(C)=O → C=C(Br)COC.CC(=O)O: 0.68
- CC(=O)OCC(Br)c1ccncc1 → C=C(Br)c1ccncc1.CC(=O)O: 0.63
- CC(=O)OCC(Br)N(C)C → C=C(Br)N(C)C.CC(=O)O: 0.79